Calculated reaction path (gas phase, no zero-point energy; ±2 kJ/mol)

C[C@@H](OC=O)[C@@H]1CN1 → C[C@H]1O[C@H](O)N2C[C@@H]12

Start (Å)
C -1.74 -0.01 -0.90
C -0.48 0.51 -0.25
O -0.58 0.26 1.16
C -0.01 1.16 1.97
O 0.47 2.21 1.64
C 0.75 -0.19 -0.78
C 1.15 -1.52 -0.28
N 1.89 -0.31 0.14
H -1.85 -1.08 -0.70
H -2.61 0.51 -0.51
H -1.69 0.14 -1.98
H -0.38 1.59 -0.40
H -0.06 0.80 3.00
H 0.97 0.04 -1.81
H 0.58 -1.98 0.51
H 1.63 -2.20 -0.97
H 2.76 -0.23 -0.37

Saddle point (Å), 192 kJ/mol above the start
C -1.91 -0.13 -0.92
C -0.67 0.54 -0.39
O -0.68 0.49 1.03
C 0.65 0.64 1.49
O 1.30 1.79 1.37
C 0.64 -0.13 -0.76
C 1.08 -1.40 -0.14
N 1.49 -0.10 0.43
H -1.96 -1.17 -0.59
H -2.80 0.39 -0.55
H -1.93 -0.10 -2.01
H -0.61 1.58 -0.72
H 0.68 0.13 2.46
H 1.13 0.18 -1.68
H 0.39 -1.93 0.50
H 1.86 -1.97 -0.62
H 2.12 0.88 0.60

Product (Å), 3 kJ/mol from the start
C -1.89 -0.12 -0.95
C -0.60 0.49 -0.46
O -0.58 0.43 0.97
C 0.76 0.49 1.35
O 1.18 1.82 1.41
C 0.67 -0.24 -0.83
C 0.96 -1.46 -0.06
N 1.57 -0.19 0.34
H -1.97 -1.16 -0.63
H -2.74 0.44 -0.56
H -1.93 -0.09 -2.04
H -0.52 1.53 -0.78
H 0.85 0.00 2.32
H 1.12 -0.06 -1.80
H 0.17 -1.86 0.57
H 1.67 -2.18 -0.45
H 2.08 1.84 1.07

Changing bonds at start, saddle and product (Å; atoms numbered as listed): N8-H17 1.01, 1.18, 2.21; C4-N8 3.01, 1.54, 1.46; O5-H17 3.90, 1.45, 0.96


CNSC#CCCl → C=N.S=C=CCCl

Start (Å)
C -0.19 -1.91 -1.36
N 0.85 -2.09 -0.35
S 0.43 -1.65 1.22
C 0.06 0.00 1.12
C -0.21 1.18 1.05
C -0.53 2.59 0.99
Cl 0.94 3.63 1.11
H -1.07 -2.48 -1.06
H 0.18 -2.30 -2.30
H -0.48 -0.86 -1.48
H 1.72 -1.66 -0.62
H -1.01 2.85 0.05
H -1.17 2.88 1.81

Saddle point (Å), 141 kJ/mol above the start
C 0.10 -1.35 -1.07
N 0.78 -2.03 -0.12
S 0.23 -1.82 1.63
C -0.19 -0.23 1.62
C -0.40 0.57 0.63
C -0.66 2.01 0.42
Cl 0.75 2.82 -0.34
H -0.93 -1.65 -1.23
H 0.66 -0.97 -1.91
H -0.24 -0.06 -0.42
H 1.77 -1.81 -0.14
H -1.49 2.18 -0.26
H -0.84 2.51 1.36

Product (Å), -19 kJ/mol from the start
C -0.71 0.46 -2.98
N -0.53 0.34 -1.72
S 0.89 -2.77 3.25
C 0.48 -1.72 2.18
C 0.12 -0.82 1.29
C 0.04 0.63 1.62
Cl 1.39 1.56 0.86
H -1.63 0.08 -3.41
H 0.00 0.91 -3.66
H -0.13 -1.13 0.28
H 0.37 0.75 -1.46
H -0.87 1.07 1.22
H 0.12 0.81 2.69

Changing bonds at start, saddle and product (Å; atoms numbered as listed): C1-H10 1.09, 1.49, 3.67; N2-S3 1.69, 1.84, 6.04; C5-H10 3.27, 1.24, 1.08


COC(C)(C)O[SiH2]S → CC(C)=O.CO[SiH2]S (loss of acetone)

Start (Å)
C 1.99 -0.07 -0.84
O 0.97 -0.51 0.03
C -0.37 -0.24 -0.37
C -0.57 1.20 -0.81
C -0.82 -1.24 -1.42
O -1.13 -0.47 0.79
Si -0.51 -0.48 2.31
S 0.37 1.36 2.94
H 2.92 -0.47 -0.45
H 1.84 -0.44 -1.86
H 2.05 1.02 -0.87
H -0.08 1.39 -1.76
H -1.63 1.38 -0.92
H -0.17 1.87 -0.05
H -0.71 -2.25 -1.03
H -0.24 -1.14 -2.33
H -1.87 -1.06 -1.66
H 0.52 -1.50 2.52
H -1.69 -0.73 3.14
H -0.80 1.94 3.20

Saddle point (Å), 102 kJ/mol above the start
C 2.04 -0.36 -0.23
O 0.70 -0.56 0.21
C -0.90 0.07 -0.43
C -0.50 1.36 -1.07
C -1.31 -1.05 -1.34
O -1.40 0.08 0.75
Si 0.15 -0.52 1.86
S 0.10 1.28 2.99
H 2.71 -0.98 0.37
H 2.10 -0.66 -1.27
H 2.32 0.68 -0.13
H 0.18 1.20 -1.91
H -1.41 1.82 -1.46
H -0.06 2.03 -0.34
H -1.40 -1.97 -0.77
H -0.62 -1.18 -2.17
H -2.29 -0.80 -1.75
H 1.49 -0.92 2.38
H -0.69 -1.65 2.28
H -1.12 1.69 2.63

Product (Å), 6 kJ/mol from the start
C 2.32 -0.06 -0.25
O 1.21 -0.78 0.25
C -1.63 0.29 -0.38
C -0.91 1.39 -1.11
C -1.87 -0.98 -1.14
O -1.98 0.41 0.78
Si 0.97 -0.93 1.87
S 0.67 0.92 2.85
H 3.26 -0.44 0.16
H 2.34 -0.18 -1.34
H 2.23 1.01 -0.02
H -0.04 1.00 -1.63
H -1.58 1.81 -1.86
H -0.62 2.17 -0.41
H -2.58 -1.61 -0.61
H -0.92 -1.50 -1.24
H -2.24 -0.77 -2.15
H 2.19 -1.48 2.50
H -0.19 -1.82 2.00
H -0.54 1.10 2.29

Bond lengths, start to saddle to product (Å; atoms in order): O2-C3 1.42, 1.84, 3.09; O6-Si7 1.64, 1.99, 3.43; O2-Si7 2.72, 1.74, 1.64